Computed reactions and their energies (electronic energies, gas phase; products apart)

From O=C(S)CB(O)O
* OB(O)CC(O)=S, energy change 12 ± 2 kJ/mol
* C=C(S)OB(O)O, energy change -13 ± 2 kJ/mol
* C=C=O.OB(O)S, energy change 96 ± 2 kJ/mol
* OB1CC(O)(S)O1, energy change 116 ± 2 kJ/mol
* O=C=CB(O)O.S, energy change 89 ± 2 kJ/mol
* O[B-](O)=CC(O)=[SH+], energy change 39 ± 2 kJ/mol
* CB(O)O.O=C=S, energy change -17 ± 2 kJ/mol


From CC1=NCCCC1(S)C#N
* CC1=C(C#N)CCC=N1.S, energy change 45 ± 3 kJ/mol
* C#N.CC1=C(S)CCC=N1, energy change 90 ± 3 kJ/mol
* C/C=N/CCCC(=S)C#N, energy change 76 ± 3 kJ/mol
* CC1=NCCCC12SC2=N, energy change 50 ± 3 kJ/mol
* CC1=NCCCC1=S.[C-]#[NH+], energy change 146 ± 3 kJ/mol
* C=C=NCCCC(S)=C=N, energy change 210 ± 3 kJ/mol
* C=C=NCCCC(S)C#N, energy change 124 ± 3 kJ/mol
* C.[C-]#[N+]CCCC(=S)C#N, energy change 162 ± 3 kJ/mol
* C=CC/N=C(/C)C(S)=C=N, energy change 185 ± 3 kJ/mol
* CCC/N=C(/C)C(=S)C#N, energy change 89 ± 3 kJ/mol


From CC(=O)C1COC1
* C=CC(C)=O.C=O, energy change 29 ± 1 kJ/mol
* CC1=CCOCO1, energy change -42 ± 1 kJ/mol
* C=C(O)C1COC1, energy change 43 ± 1 kJ/mol
* CC(O)=C1COC1, energy change 50 ± 1 kJ/mol
* CO/C=C\C(C)=O, energy change -27 ± 1 kJ/mol
* C=C(CO)C(C)=O, energy change -63 ± 1 kJ/mol